Calculated reactions (gas phase, electronic energies; relative to separate molecules; closed-shell steps only)

COC1CC=[C:1]([SH:2])[S:3]1 → COC(CC=[C:1]=[S:2])[SH:3] (rearrangement): broken C1–S3, S2–H4; formed S3–H4; barrier 208 ± 2 kJ/mol

COC1C[CH:1]=C([SH:2])S1 → COC1C[CH2:1]C(=[S:2])S1 ([1,3] hydrogen shift): broken S2–H3; formed C1–H3; barrier 226 ± 2 kJ/mol

CO[CH:1]1[CH2:2]C=C(S)[S:3]1 → CO[CH2:1]/[CH:2]=C\C(S)=[S:3] (rearrangement): broken C1–S3, C2–H4; formed C1–H4; barrier 256 ± 2 kJ/mol

CO[CH:1]1[CH2:2]C=C(S)[S:3]1 → CO/[CH:1]=[CH:2]\C=C(S)[SH:3] (rearrangement): broken C1–S3, C2–H4; formed S3–H4; barrier 257 ± 2 kJ/mol

CO[CH:1]1[CH2:2][CH:3]=C(S)[S:4]1 → CO/[CH:1]=[CH:2]/[CH2:3]C(S)=[S:4] (rearrangement): broken C1–S4, C2–H5; formed C3–H5; barrier 289 ± 3 kJ/mol

SC1=[CH:4]C[CH:3]([O:2][CH3:1])[S:5]1 → SC([CH:4](C[CH:3]=[O:2])[CH3:1])=[S:5] (rearrangement): broken C1–O2, C3–S5; formed C1–C4; barrier 305 ± 2 kJ/mol


CCC(=[CH2:1])[O:2][CH:3]1[CH2:4][O:5]1 → CCC([CH2:1][CH2:4][CH:3]=[O:5])=[O:2] (rearrangement): broken O2–C3, C4–O5; formed C1–C4; barrier 170 ± 1 kJ/mol

C=C(CC)O[CH:1]1[CH2:2][O:3]1 → C=C(CC)O[CH2:1][CH:2]=[O:3] (rearrangement): broken C1–O3, C2–H4; formed C1–H4; barrier 235 ± 2 kJ/mol

CCC(=[CH2:1])[O:2][CH:3]1[CH2:4][O:5]1 → CCC([CH2:1][O:5][CH:3]=[CH2:4])=[O:2] (rearrangement): broken O2–C3, C4–O5; formed C1–O5; barrier 236 ± 1 kJ/mol

C=C(CC)O[CH:1]1[CH2:2][O:3]1 → C=C(CC)O[C:1]([CH3:2])=[O:3] (rearrangement): broken C1–H4, C2–O3; formed C2–H4; barrier 266 ± 8 kJ/mol

C=C(C[CH3:1])O[CH:2]1C[O:3]1 → C=C1C[CH2:1][CH:2](C[OH:3])O1 (rearrangement): broken C1–H4, C2–O3; formed C1–C2, O3–H4; barrier 289 ± 1 kJ/mol


CC1=C[C:1](C)(Cl)[NH:2]1 → CC(/C=[C:1](\C)Cl)=[NH:2] (ring opening): broken C1–N2; barrier 118 ± 2 kJ/mol

CC1=C[C:1](C)([Cl:2])[NH:3]1 → CC1=C[C:1](C)=[N:3]1.[ClH:2] (loss of hydrogen chloride): broken C1–Cl2, N3–H4; formed Cl2–H4; barrier 161 ± 2 kJ/mol

CC1=C[C:1]([CH3:2])([Cl:3])N1 → CC1=C[C:1](=[CH2:2])N1.[ClH:3] (loss of hydrogen chloride): broken C1–Cl3, C2–H4; formed Cl3–H4; barrier 210 ± 2 kJ/mol

C[C:1]1=[CH:2][C:3]([CH3:4])([Cl:5])N1 → C[C:1]1([Cl:5])N[C:3](=[CH2:4])[CH2:2]1 (rearrangement): broken C3–Cl5, C4–H6; formed C1–Cl5, C2–H6; barrier 297 ± 2 kJ/mol

CC1(Cl)[CH:2]=[C:1](C)[NH:3]1 → C[C@]1(Cl)[C@@H:2]2[C@H:1](C)[N:3]12 (rearrangement): broken N3–H4; formed C1–H4, C2–N3; barrier 317 ± 9 kJ/mol

CC1(Cl)[CH:2]=[C:1](C)[NH:3]1 → C[C@@]1(Cl)[C@@H:2]2[C@H:1](C)[N:3]12 (rearrangement): broken N3–H4; formed C1–H4, C2–N3; barrier 329 ± 9 kJ/mol


C(=[O:3])=[CH:4]P1OS1.C=CC1[N:1]=[C:2]1C → C=C[C@H]1[NH:1][C@@:2]1(C)[O:3]C#[C:4]P1OS1 (addition): broken C4–H5; formed N1–H5, C2–O3; barrier 127 ± 4 kJ/mol

C=C[CH:1]1N=[C:2]1C.O=[C:3]=[CH:4]P1OS1 → C=C[C:1]1=N[C@@:2]1(C)[C@@H:4](P1OS1)[CH:3]=O (addition): broken C1–H5; formed C2–C4, H5–C3; barrier 171 ± 4 kJ/mol

C(P1OS1)=[C:4]=[O:3].CC1=N[CH:2]1C=[CH2:1] → CC1=N[C:2]/1=C/[CH2:1][O:3]/[CH:4]=C\P1OS1 (addition): broken C2–H5; formed C1–O3, H5–C4; barrier 197 ± 4 kJ/mol


OC1(CS)CNC[O:3][N:2]1[CH3:1] → OC(CS)(CNC[OH:3])[N:2]=[CH2:1] (rearrangement): broken C1–H4, N2–O3; formed O3–H4; barrier 256 ± 3 kJ/mol

CN1C(O)(CS)C[NH:3][CH2:2][O:1]1 → CN(C(O)(CS)C[N:3]=[CH2:2])[OH:1] (rearrangement): broken O1–C2, N3–H4; formed O1–H4; barrier 283 ± 3 kJ/mol

C[N:1]1OCNC[C:2]1(CS)[OH:3] → C[NH:1]OCNC[C:2](CS)=[O:3] (rearrangement): broken N1–C2, O3–H4; formed N1–H4; barrier 299 ± 3 kJ/mol

CN1OCN[CH2:1][C:2]1(O)[CH2:3][SH:4] → CN1OCN[CH2:1][CH2:3][C:2]1(O)[SH:4] (rearrangement): broken C1–C2, C3–S4; formed C1–C3, C2–S4; barrier 347 ± 3 kJ/mol

CN1OCN[CH2:1][C:2]1(CS)[OH:3] → CN(OCN[CH3:1])[C:2](CS)=[O:3] (rearrangement): broken C1–C2, O3–H4; formed C1–H4; barrier 372 ± 3 kJ/mol

CN1OCNC[C:1]1([OH:2])[CH2:3]S → CN1OCNC[C:1]1=[O:2].S[CH3:3] (loss of methanethiol): broken C1–C3, O2–H4; formed C3–H4; barrier 407 ± 3 kJ/mol


CC([CH3:3])=[N:4]CN.NN1C/[C:1]1=[CH:2]\P → CC(=[CH2:3])[N:4](CN)[C:1]1([CH2:2]P)CN1N (addition): broken C3–H5; formed C1–N4, C2–H5; barrier 146 ± 4 kJ/mol